Loss of ammonia, calculated (electronic energies, gas phase; products apart; closed-shell steps only; ±0.6 kcal/mol)

reaction energy, barrier in kcal/mol
CC(ON)C(=S)C(C)(C)C | CC(=O)C(=S)C(C)(C)C.N | -35.3 | 58.9
CC1(ON)C=C1O | CC(=O)C=C=O.N | -79.1 | 30.2
CCOC(=O)N(C)N | C=NC(=O)OCC.N | +1.1 | 77.0
NC(O)CN=C=CO | N.O=CCN=C=CO | +12.6 | 35.4
C/C=C/C(N)(NC)C(C)C | CC=C=C(NC)C(C)C.N | +24.6 | 72.2
C[C@H](C(=N)N)[C@@H](N)CN | C[C@H](C#N)[C@@H](N)CN.N | +8.0 | 64.1
CCOC(N)(CC=O)OC | CCO/C(=C\C=O)OC.N | +16.6 | 65.0
C[C@]1(N)NS[C@]2(Br)C[C@]12C=O | C=C1NS[C@]2(Br)C[C@]12C=O.N | +23.7 | 70.3
CCC(SN)C(=O)SC | CCC(=S)C(=O)SC.N | +9.7 | 51.6
C=C1C[C@](N)(O)[C@@H]1O | C=C1CC(=O)C1O.N | +12.8 | 39.5
CC(C)/C(N)=C/CCBr | CC(C)C#CCCBr.N | +30.9 | 113.8
CN(C=N)C(N)N | CN(C=N)C=N.N | +5.9 | 58.9